Calculated relative energies of isomers, kJ/mol (electronic energies, gas phase; best shapes found; machine-learned potential, ±1.8 kJ/mol)

isomer,energy
CON1C(=O)CCC1=S,0
CO[N+](=O)C1=C([S-])CC1,303
CON1OC12CCC2=S,353

isomer,energy
COC(=O)CC(=O)C(C)OC,0
CO[C@H]1CC(=O)[C@H](OC)CO1,81
C=C(OC)C(=O)CC(O)OC,101
COCC(OC)C(=O)CC=O,124
CO[C@H]1C=C(O)[C@H](OC)CO1,124
COC(=C=O)COC(C)OC,219